Calculated reaction path (gas phase, no zero-point energy; from a machine-learned potential, ±0.5 kcal/mol)

C=C1OC(C)=C=C(O)C1C → C=C1OC(C)=CC(=O)C1C ([1,3] hydrogen shift)

Reactant (Å):
C -1.28 1.42 1.78
C -0.62 0.69 0.88
O -0.44 1.23 -0.38
C -0.06 0.35 -1.37
C 0.61 1.06 -2.49
C -0.34 -0.97 -1.26
C -0.53 -1.48 -0.04
O -1.27 -2.56 0.27
C -0.03 -0.68 1.13
C 1.50 -0.63 1.24
H -1.66 2.40 1.53
H -1.42 1.03 2.78
H 0.88 0.35 -3.27
H -0.06 1.81 -2.91
H 1.49 1.58 -2.13
H -1.63 -2.90 -0.56
H -0.45 -1.07 2.05
H 1.79 0.00 2.07
H 1.93 -0.22 0.32
H 1.90 -1.63 1.39

Transition state (Å), 22 kcal/mol above it:
C -1.03 1.65 1.69
C -0.46 0.77 0.88
O -0.08 1.19 -0.38
C -0.11 0.29 -1.42
C 0.13 1.00 -2.71
C -0.32 -1.04 -1.26
C -0.37 -1.49 0.07
O -0.55 -2.76 0.06
C -0.12 -0.65 1.26
C 1.36 -0.79 1.66
H -1.21 2.67 1.36
H -1.31 1.36 2.69
H 0.12 0.29 -3.52
H -0.65 1.75 -2.87
H 1.08 1.52 -2.67
H -0.54 -2.55 -1.15
H -0.75 -0.95 2.09
H 1.56 -0.18 2.53
H 2.00 -0.47 0.84
H 1.59 -1.83 1.89

Product (Å), at -49 kcal/mol:
C -1.13 1.60 1.70
C -0.49 0.73 0.93
O -0.07 1.16 -0.32
C -0.09 0.25 -1.33
C 0.15 0.91 -2.64
C -0.31 -1.07 -1.15
C -0.43 -1.63 0.18
O -0.70 -2.80 0.40
C -0.10 -0.67 1.31
C 1.40 -0.77 1.61
H -1.34 2.60 1.34
H -1.45 1.32 2.69
H 0.14 0.18 -3.45
H -0.63 1.65 -2.83
H 1.11 1.42 -2.63
H -0.36 -1.73 -2.00
H -0.67 -0.96 2.19
H 1.66 -0.13 2.45
H 1.98 -0.46 0.74
H 1.65 -1.80 1.85

Bond lengths, start to saddle to product (Å; atoms in order): O8–H16 0.96, 1.23, 2.66; C6–H16 2.42, 1.54, 1.08